Substitution at carbon: 4 computed examples (electronic energies, gas phase; relative to the pair in contact; products in contact; closed-shell steps only; ±0.02 eV)

(reaction energy; eV)
C=[N+]([O-])[O-].OCCCl | C=[N+]([O-])OCCO.[Cl-] | -0.38
C=[N+]([O-])[O-].OCCCl | O=[N+]([O-])CCCCl.[OH-] | 0.59
C=[N+]([O-])[O-].OCCCl | O=[N+]([O-])CCCO.[Cl-] | -1.53
C=[N+]([O-])[O-].OCCCl | C=[N+]([O-])OCCCl.[OH-] | 1.92